Partners for O/C=C\CCO: lowest computed barriers found (gas phase, electronic energies; reactants and products apart; closed-shell steps only; machine-learned potential, ±1.7 kJ/mol)

- dimethylborane → CB(C)C(CO)CCO (barrier 7 kJ/mol, reaction energy -108 kJ/mol)
- nitrone → CN(O)CO/C=C\CCO (barrier 36 kJ/mol, reaction energy -46 kJ/mol)
- formic acid → O=CCCCO.O=CO (barrier 63 kJ/mol, reaction energy -25 kJ/mol)
- methyl vinyl ether → CO[C@H](C)[C@@H](C=O)CCO (barrier 113 kJ/mol, reaction energy -112 kJ/mol)
- 1,3-butadiene → OCC[C@H]1CC=CC[C@H]1O (barrier 127 kJ/mol, reaction energy -162 kJ/mol)
- hydroxylamine → NOC(O)CCCO (barrier 209 kJ/mol, reaction energy -84 kJ/mol)
- ethanol → CCOC(O)CCCO (barrier 223 kJ/mol, reaction energy -79 kJ/mol)